Isomers, calculated energies in kJ/mol (gas phase, electronic energies; best shapes found; machine-learned potential, ±3 kJ/mol)

isomer,energy
CCC1CCCN(C)C1,0
C=NCC(CC)CCC,57
[CH2-][NH+](C)CCC/C=C/C,339